Easiest reactions found, calculated (gas phase, no zero-point energy; reactants and products apart; closed-shell steps only)

reaction, barrier, reaction energy (eV)
CSC1CNC1(C)C -> C=CSC.CC(C)=N | 2.37 ± 0.03 | +0.29 ± 0.02
CSC1CNC1(C)C -> C.CSC1CN=C1C | 3.68 ± 0.09 | +0.53 ± 0.02
CC=C1COC1.CCCC(C)=O -> CCC[C@@](C)(O)[C@H](C)C1=COC1 | 1.66 ± 0.02 | -0.38 ± 0.02
CC=C1COC1.CCCC(C)=O -> C/C=C(\CO)CC(C)CC(C)=O | 3.04 ± 0.02 | -1.57 ± 0.02
C=C[C@@H]1CN=N[C@@H](N=C)S1 -> C=CC=C.C=NC=S.N#N | 1.43 ± 0.03 | -1.19 ± 0.03
C=C[C@@H]1CN=N[C@@H](N=C)S1 -> C=CC1=CN=NC(NC)S1 | 2.12 ± 0.03 | -0.50 ± 0.03
C=C[C@@H]1CN=N[C@@H](N=C)S1 -> C=CC(=S)CN/N=C/N=C | 2.43 ± 0.03 | +0.12 ± 0.03
C=C[C@@H]1CN=N[C@@H](N=C)S1 -> C=CC(S)/C=N\N=C/N=C | 2.70 ± 0.03 | +0.08 ± 0.03
CCN(C)C(=S)CN -> C=N.CCN(C)[C]S | 2.64 ± 0.02 | +2.68 ± 0.02
CCN(C)C(=S)CN -> C/N=C(\S)CN.C=C | 2.66 ± 0.02 | +1.34 ± 0.02
CCN(C)C(=S)CN -> CCN(C)C1(S)CN1 | 2.67 ± 0.02 | +1.28 ± 0.03
CCN(C)C(=S)CN -> C/C=N\C.NCC=S | 3.22 ± 0.02 | +1.60 ± 0.02
CCN(C)C(=S)CN -> C=C.CNC(=S)CN | 3.64 ± 0.02 | +0.76 ± 0.02
CCN(C)C(=S)CN -> C=NCC.NC[C]S | 4.27 ± 0.02 | +3.55 ± 0.02
CCN(C)C(=S)CN -> C=NC.CC(=S)CN | 4.43 ± 0.03 | +1.49 ± 0.02
CCC(O)(O)C(=O)S -> CCC(O)(O)C(O)=S | 1.49 ± 0.02 | +0.15 ± 0.02
CCC(O)(O)C(=O)S -> CCC(=O)C(=O)S.O | 1.94 ± 0.02 | +0.40 ± 0.02
CCC(O)(O)C(=O)S -> CC[C@@]1(O)O[C@]1(O)S | 1.99 ± 0.02 | +1.10 ± 0.02
CCC(O)(O)C(=O)S -> C=C.OC(O)=C(O)S | 2.91 ± 0.02 | +2.04 ± 0.02
C[C@@H]1C[C@H](N)O[C@H]1C -> C[C@H](O)[C@H](C)CC=N | 2.38 ± 0.02 | +0.51 ± 0.02
C[C@@H]1C[C@H](N)O[C@H]1C -> C[C@H](O)[C@H](C)/C=C/N | 3.06 ± 0.02 | +0.54 ± 0.02
C[C@@H]1C[C@H](N)O[C@H]1C -> C=C[C@H](C)C[C@H](N)O | 3.07 ± 0.02 | +0.66 ± 0.02
C[C@@H]1C[C@H](N)O[C@H]1C -> C[C@@H]1C=CO[C@H]1C.N | 3.11 ± 0.02 | +0.84 ± 0.02
C[C@@H]1C[C@H](N)O[C@H]1C -> C/C=C(\C)CC(N)O | 3.67 ± 0.02 | +0.44 ± 0.02
C[C@@H]1C[C@H](N)O[C@H]1C -> CC(C)C(C)OC=N | 4.29 ± 0.02 | +0.29 ± 0.02
CC(CN)C(C)(C)F -> C=C(C)C(C)CN.F | 2.39 ± 0.03 | +0.73 ± 0.02
CC(CN)C(C)(C)F -> CC(C)=C(C)CN.F | 2.63 ± 0.02 | +0.75 ± 0.03
CC(CN)C(C)(C)F -> C=C(C)C(C)(C)F.N | 2.95 ± 0.02 | +0.57 ± 0.02
CC(CN)C(C)(C)F -> C.C=C(F)C(C)CN | 4.18 ± 0.09 | +1.03 ± 0.02
CC(CN)C(C)(C)F -> C=N.CCC(C)(C)F | 4.55 ± 0.03 | +0.92 ± 0.02
CC(CN)C(C)(C)F -> CCC(N)C(C)(C)F | 5.39 ± 0.02 | -0.10 ± 0.02
C#CC(C)(C)C(Br)CC -> Br.C#CC(C)(C)/C=C/C | 2.29 ± 0.03 | +0.91 ± 0.03
C#CC(C)(C)C(Br)CC -> C/C=C\Br.C=C=C(C)C | 2.76 ± 0.03 | +1.02 ± 0.03
C#CC(C)(C)C(Br)CC -> C/C=C/Br.C=C=C(C)C | 2.77 ± 0.03 | +1.05 ± 0.03
C#CC(C)(C)C(Br)CC -> C=C1C[C@@]1(C)[C@@H](Br)CC | 4.42 ± 0.03 | +0.12 ± 0.03
C#CC(C)(C)C(Br)CC -> C=C1C(C)(C)C1(Br)CC | 4.52 ± 0.03 | +0.20 ± 0.03